Lowest calculated barriers found (gas phase, no zero-point energy; machine-learned potential, ±0.6 kcal/mol)

O=C=NCB1CNN1

| product | reaction energy (kcal/mol) | barrier (kcal/mol) | kind |
|---|---|---|---|
| C=[NH+][B-](=N)CN=C=O | -18.1 | 32.4 |  |
| C1NNB1OC1=NC1 | 20.3 | 56.8 |  |
| O=C1CNNB2CN21 | 0.2 | 59.6 |  |
| O=C=NC[BH-]1CN=[NH+]1 | 17.8 | 68.9 | hydrogen shift |
| O=C1NCB2CNN21 | 0.6 | 72.1 |  |